Easiest reactions found, calculated (gas phase, no zero-point energy; products apart; from a machine-learned potential)

Start: CC1(/C=N\F)NN(N)SS1
* CC(/C=N\F)(NN=[NH2+])S[S-], activation energy 82 ± 9 kJ/mol, ΔE = +38 ± 3 kJ/mol
* CC(/C=N\F)(/N=N/N)SS, activation energy 84 ± 3 kJ/mol, ΔE = -53 ± 3 kJ/mol
* C#N.CC1=NN(N)SS1.F, activation energy 166 ± 9 kJ/mol, ΔE = -133 ± 3 kJ/mol
* CC1(C#N)NN(N)SS1.F, activation energy 273 ± 3 kJ/mol, ΔE = -173 ± 3 kJ/mol